Ring closure (ring of 6), calculated (electronic energies, gas phase; ±0.6 kcal/mol)

barrier in kcal/mol
Nc1ccc(C(Cl)CC[O-])cc1 | NC1=C[C@H]2OCC[C@@H](Cl)C2=C[CH-]1 | 17.9
C#CCCC(C)(N)[O-] | CC1(N)CC[C-]=CO1 | 17.9
CC#CC(Cl)CC[O-] | CC1=[C-]C(Cl)CCO1 | 11.6
CC#C/C=C(/[O-])C#N | CC1=C=CC([O-])=C=N1 | 42.0
C=CC(Cl)CC[O-] | ClC1[CH-]COCC1 | 15.8
C=C/C(F)=C(/O)C(=C)N | NC1=C(O)C(F)=CCC1 | 28.4
CCCC(=C=O)C=C=C=C=O | CCCC1=CC#CC(=O)C1=O | 33.5
C#CCC(Cl)CC[O-] | [CH-]=C1CC(Cl)CCO1 | 14.7
C=CCCC(C)(N)[O-] | CC1(N)CC[CH-]CO1 | 24.2
C#CC(Cl)CC[O-] | ClC1[C-]=COCC1 | 11.8